Isomers, calculated energies in kJ/mol (gas phase, electronic energies; best shapes found; ±3 kJ/mol)

C1=CC(C2CCC2)=CC1 < C1=CC(C2CCC2)C=C1 < C1=C/C(=C\C2CCC2)C1 < C1=CC(C=C2CCC2)C1 < C1=C[C@H]2[C@@H]1[C@@H]2C1CCC1 < C1=CC(CC2CCC2)=C1
0, 10, 122, 133, 200, 269

FCC1=CCC=C1 < FCC1C=CC=C1 < FC/C=C1\C=CC1 < F/C=C/C1C=CC1 < FC[C@H]1[C@@H]2C=C[C@@H]21
0, 4, 120, 128, 198

CC1=C(Cl)C(C)OCC1 < C/C=C1/CCOC1(C)Cl < C/C=C(\Cl)C1(C)CCO1
0, 2, 83

CC(=O)C([SiH3])OC(C)C < C=C(O)C([SiH3])OC(C)C < CC(=[OH+])C([SiH2-])OC(C)C
0, 46, 181

C=C(/C=C\O)OB(O)O < O=C(/C=C\O)CB(O)O < O=C/C=C(\O)CB(O)O < O=C1CB(O)OC1CO
0, 17, 25, 57

CC(N)C(=C=N)OS#N < CC(N)C(=C=N)ON=S < CC(N)C#CNSN=O
0, 105, 121

N#CC(=O)O[C@@H]1N=C[C@@H]1O < N#CC(=O)O/C=C\C=N\O < N#CC(=O)O/C=C/C=N\O < N#CC(=O)O/C=C/C=N/O < N#CC(=O)OC1C=CN1O
0, 51, 52, 63, 146

C=C(CN)[C@@]1(C)S[C@@H]1C < C=C(CN)C(=C)C(C)S < CC(S)C1=C(CN)CC1 < C=C([C@@H](C)S)[C@@]1(C)CN1
0, 24, 47, 65

C=C1NC(Cl)(CC)C=C1C < C=C(/C=C(/Cl)CC)C(C)=N < CC/C(Cl)=C1\CC(N)=C1C < C=C(N)C(C)=C=C(Cl)CC
0, 77, 94, 132

CCN(CO)CON < CCCN(O)CON < CCCN(O)C[NH2+][O-]
0, 120, 168